Isomers, calculated energies in kJ/mol (electronic energies, gas phase; best shapes found; machine-learned potential)

isomer,energy
COC(=O)/C(F)=C1C(C)=C\1F,0
CO/C(C)=C(/F)C1=C(F)C1=O,31 ± 3
COC1(C)C(F)=C1C(F)=C=O,134 ± 3

---

isomer,energy
CC1=NC=C(N)C1,0
NCC1=NC=CC1,23 ± 2
C=C1CC(N)C=N1,33 ± 2
C=C(C)/N=C\C=N,93 ± 2
C=C1CC2(N)CN12,179 ± 2

---

isomer,energy
C[C@H]1C(=P)C(O)=C(F)[C@@H]1F,0
C[C@H]1C(=P)C(O)=C(F)[C@H]1F,4 ± 3
CC1C(F)=C(F)C(O)=C1P,23 ± 3
CC1=C(F)C(F)=C(O)C1P,30 ± 3
CC1(F)C=C(P)C(O)=C1F,33 ± 3
CC1=C(P)C(O)=C(F)C1F,34 ± 3
CC1(P)C=C(F)C(F)=C1O,41 ± 3
CC(C(P)=C=O)/C(F)=C/F,77 ± 3
OC1=C(F)[C@]2(F)C[C@@H]2[C@H]1P,81 ± 3

---

isomer,energy
CCNPCC1=CCON1,0
CCN/P=C/C=C/CON,30 ± 3
CCNP1=CC=1CCON,94 ± 3
CCNPC=C=CCON,114 ± 3
CC[NH+]=[PH]=C/C=C/CO[NH-],224 ± 9

---

isomer,energy
COCOP(=O)(O)O,0
COC[OH+]P(=O)([O-])O,136 ± 2
COCOP(=O)([O-])[OH2+],137 ± 2

---

isomer,energy
O/C=C1/CCC(CNS)O1,0
OCC1=CCC(CNS)O1,7 ± 3
O=C/C=C/CC(O)CNS,21 ± 3
O/C=C/[C@H]1C[C@H](CNS)O1,85 ± 3
OC=C=CCC(O)CNS,111 ± 3